Addition, calculated (gas phase, electronic energies; relative to separate molecules; closed-shell steps only; machine-learned potential)

(barrier; kJ/mol)
- C#N.OC1=CCC1 → C=NC1CC=C1O: 192 ± 2
- F.O=C(O)C1=CCC1 → O=C(O)[C@@H]1CC[C@H]1F: 192 ± 2
- C/C(=C/O)NO.NC(=C=S)CCl → CC(CO)(NO)C(=S)C(=N)CCl: 155 ± 4
- Br.CC(=O)CC1=CCC1 → CC(O)(Br)CC1=CCC1: 79 ± 3
- BC.N#Cc1ccc(C2=CCC2)cc1 → CB[C@]1(C2=CCC2)C=C[C@@H](C#N)C=C1: 189 ± 4
- C=CC=C.NC(=O)C1=CCC1 → C=CC(C)NC(=O)C1=CCC1: 271 ± 3
- C#N.ClC1=CCC1 → N=CC1(Cl)C=CC1: 165 ± 2
- CC(=O)CC1=CCC1.O=CO → CC(=O)/C=C1/CCC1C(O)O: 155 ± 2
- C#N.FC1=CCC1 → N=CC1(F)C=CC1: 165 ± 2
- C1=CCC1.c1ccncc1 → C1=CC[C@@H]([C@@H]2C=CC2)N=C1: 193 ± 3
- COC(=O)C1=CCC1.Cl → COC(=O)[C@@H]1CC[C@H]1Cl: 162 ± 3
- C/C=C/OPO.NC(F)S → C[C@@H](COPO)S[C@H](N)F: 246 ± 3
- C#CC1=CCC1.P → C=C=C1CCC1P: 161 ± 9
- NN.SC1=CCC1 → NN[C@@H]1CC[C@H]1S: 190 ± 2
- O=C(O)C1=CCC1.c1c[nH]cn1 → O=C(O)[C@@]1([C@@H]2CN=CN2)C=CC1: 167 ± 4